Isomers, calculated energies in kJ/mol (gas phase, electronic energies; best shapes found; from a machine-learned potential)

isomer,energy
NOC1=NSC/C1=C\O,0
NO/C(=N/S)C1=CC1O,225 ± 9
NO/C(N=S)=C1/CC1O,267 ± 9

isomer,energy
CNC1=C(S)OCCN1C,0
C/N=C1/C(S)OCCN1C,5 ± 3
CNC1=[N+](C)CCOC1[S-],31 ± 3
CNC(=C=S)N(C)CCO,99 ± 3
CNC1=C([S-])[OH+]CCN1C,184 ± 3